Loss of formaldehyde, calculated barrier and reaction energy (electronic energies, gas phase; products apart, ions in contact; closed-shell steps only; machine-learned potential)

(barrier, reaction energy; eV)
COP(C)/C(C)=C(\C)O>>C/P=C(/C)C(C)O.C=O  2.75 ± 0.03  1.71 ± 0.03
CC(C)=C(NCO)C(S)ON>>C=O.CC(C)C(=N)C(S)ON  1.70 ± 0.03  0.67 ± 0.03
CC(C)(C)C(C)(O)CO>>C=O.CC(O)C(C)(C)C  4.05 ± 0.02  0.87 ± 0.02
CO[O+](C)CO>>C=O.COC[OH2+]  1.58 ± 0.02  -2.44 ± 0.01
C=CP(O)CC(C)(C#N)CO>>C=CP(O)CC(C)C#N.C=O  4.08 ± 0.03  0.86 ± 0.03
C=C(C)C(C)(CO)CCC>>C=C(C)C(C)CCC.C=O  3.96 ± 0.02  0.78 ± 0.02
CN=C=C(OC)C(C)F>>C=O.CNC#CC(C)F  2.45 ± 0.03  0.89 ± 0.03
COOC#CC(=O)O>>C=O.O=C=CC(=O)O  0.18 ± 0.01  -3.73 ± 0.01
COP(C)/C(C)=C(\C)O>>C/P=C(\C)C(C)O.C=O  2.68 ± 0.03  1.61 ± 0.03
C=C(C)C#C/C(=N\C)OC>>C=C(C)C=C=C=NC.C=O  2.67 ± 0.03  1.20 ± 0.03